Calculated start, saddle point and product (gas phase, no zero-point energy; machine-learned potential, ±3 kJ/mol)

C#CN(CC(=O)O)C(=O)O → C=C=NCC(=O)O.O=C=O (loss of carbon dioxide)

Reactant (Å):
O -2.3 1.5 0.3
C -1.1 1.4 -0.2
O -0.6 2.1 -1.1
N -0.2 0.5 0.5
C 1.1 0.2 -0.1
C 1.0 -0.7 -1.3
O 0.0 -1.2 -1.7
O 2.2 -0.9 -1.8
C -0.7 -0.4 1.4
C -1.2 -1.1 2.2
H -2.4 0.8 1.0
H 1.5 1.2 -0.4
H 1.7 -0.2 0.6
H 2.1 -1.5 -2.6
H -1.6 -1.8 2.9

Transition state (Å), 156 kJ/mol above it:
O -2.2 1.0 0.1
C -1.1 1.4 -0.1
O -0.6 2.2 -0.8
N 0.1 0.5 0.8
C 1.2 0.3 -0.0
C 1.0 -0.6 -1.2
O -0.1 -1.1 -1.5
O 2.1 -0.9 -1.9
C -0.5 -0.4 1.5
C -1.6 -0.9 1.8
H -2.1 -0.2 0.9
H 1.6 1.2 -0.4
H 2.0 -0.1 0.6
H 1.8 -1.5 -2.6
H -2.1 -1.3 2.7

Product (Å), at -84 kJ/mol:
O -2.6 1.5 -0.5
C -1.6 1.9 -1.0
O -0.6 2.3 -1.4
N 0.2 0.5 1.1
C 1.3 0.2 0.2
C 0.9 -0.4 -1.1
O -0.2 -0.8 -1.4
O 2.0 -0.6 -1.9
C -0.6 -0.3 1.5
C -1.5 -1.2 1.9
H -2.3 -1.4 1.3
H 1.9 1.1 -0.0
H 2.0 -0.5 0.7
H 1.7 -1.0 -2.7
H -1.3 -1.6 2.9

Bond lengths, start to saddle to product (Å; atoms in order): O1–H11 0.97, 1.36, 3.44; C2–N4 1.40, 1.71, 3.00; C10–H11 2.60, 1.31, 1.08


NC(S)(S)/N=C(/O)Br → Br.NC(S)(S)N=C=O (loss of hydrogen bromide)

Reactant (Å):
N 0.6 1.4 0.6
C 0.7 0.2 -0.2
S 2.0 0.6 -1.4
S 1.1 -1.4 0.7
N -0.5 -0.1 -0.9
C -1.7 -0.2 -0.4
O -2.7 -0.5 -1.2
Br -2.2 -0.1 1.4
H 1.5 1.6 0.9
H -0.0 1.3 1.3
H 2.2 -0.7 -1.8
H 2.3 -1.0 1.0
H -3.5 -0.6 -0.7

Transition state (Å), 83 kJ/mol above it:
N 0.5 1.3 0.5
C 0.8 0.1 -0.3
S 2.1 0.6 -1.5
S 1.2 -1.5 0.6
N -0.5 -0.2 -0.9
C -1.6 -0.3 -0.8
O -2.8 -0.4 -1.1
Br -2.6 0.2 1.6
H 1.4 1.5 1.1
H -0.2 1.1 1.2
H 2.4 -0.7 -1.8
H 2.4 -1.1 0.9
H -3.3 -0.3 -0.2

Product (Å), at -43 kJ/mol:
N 0.4 1.0 0.5
C 0.8 -0.2 -0.3
S 1.9 0.5 -1.6
S 1.4 -1.7 0.5
N -0.5 -0.7 -1.0
C -1.5 -0.1 -1.2
O -2.5 0.4 -1.5
Br -3.0 0.3 2.1
H 1.3 1.3 0.9
H -0.2 0.7 1.2
H 2.3 -0.7 -2.0
H 2.6 -1.0 0.9
H -3.3 0.6 0.7

Bond lengths, start to saddle to product (Å; atoms in order): C6–Br8 1.95, 2.66, 3.61; O7–H13 0.96, 1.05, 2.36; Br8–H13 2.51, 2.00, 1.42


OCOC1=[S+][B-]12C(=S)SC2S → OCOC(=S)[B-]1(C#[S+])SC1S

Reactant (Å):
O 1.9 -2.2 -1.8
C 1.1 -1.4 -1.0
O 0.6 -0.3 -1.8
C 0.0 0.6 -1.1
S -0.6 2.1 -1.6
B -0.4 1.2 0.2
C 0.5 1.8 1.4
S 1.9 2.6 1.5
S -0.7 1.4 2.6
C -1.6 0.7 1.2
S -2.1 -1.0 1.3
H 1.4 -2.7 -2.4
H 0.2 -2.0 -0.7
H 1.7 -1.0 -0.2
H -2.6 1.2 1.1
H -0.9 -1.5 1.6

Transition state (Å), 142 kJ/mol above it:
O 2.0 -1.8 -2.1
C 1.0 -1.3 -1.2
O 0.4 -0.1 -1.9
C -0.3 0.7 -1.2
S -1.1 1.9 -1.9
B -0.5 0.6 0.4
C 0.6 1.0 1.5
S 2.2 1.4 1.6
S -0.7 1.2 2.8
C -1.7 0.9 1.3
S -1.5 -1.0 1.2
H 1.5 -2.1 -2.9
H 0.2 -2.0 -1.0
H 1.6 -0.9 -0.3
H -2.7 1.3 1.2
H -0.8 -0.4 2.7

Product (Å), at 39 kJ/mol:
O 1.6 -1.6 -2.7
C 0.8 -1.2 -1.7
O 0.2 0.1 -2.0
C -0.3 0.8 -1.0
S -1.1 2.2 -1.4
B -0.1 0.5 0.6
C 1.3 0.5 1.2
S 2.6 0.6 1.8
S -1.0 1.4 3.2
C -1.3 0.6 1.6
S -0.7 -1.2 1.4
H 1.0 -1.7 -3.5
H -0.1 -1.9 -1.5
H 1.4 -1.2 -0.8
H -2.2 0.8 1.2
H -1.9 0.7 3.9

Bond lengths, start to saddle to product (Å; atoms in order): S5–B6 2.07, 2.76, 2.79; C7–S9 1.76, 1.90, 3.11; S11–H16 1.34, 1.74, 3.34; B6–S11 2.95, 2.00, 1.93; S9–H16 3.02, 1.57, 1.34